Calculated reactions (electronic energies, gas phase; closed-shell steps only)

C/C(=C\c1ccncc1)CN

| product | barrier (eV) | kind |
|---|---|---|
| C=C(/C=C1/C=CN=CC1)CN | 2.28 ± 0.03 | [1,5] hydrogen shift |
| C=C(CN)[C@H]1[C@@H]2C=CN=C[C@@H]21 | 3.59 ± 0.09 |  |
| C=C(CN)[C@@H]1C2=CC=NC[C@@H]21 | 3.89 ± 0.03 |  |

C/C=C/C(C)(C)C

| product | barrier (eV) | kind |
|---|---|---|
| C.C=C(C)/C=C/C | 3.43 ± 0.09 | loss of methane |
| C=CCC(C)(C)C | 3.65 ± 0.01 | [1,3] hydrogen shift |
| C.CC=C=C(C)C | 5.56 ± 0.01 | loss of methane |

C/C=C/C1CO1

| product | barrier (eV) | kind |
|---|---|---|
| C/C=C/CC=O | 2.20 ± 0.09 |  |
| CC1C=CCO1 | 2.32 ± 0.09 | [1,3] shift of a group |
| C=[O+][CH-]/C=C/C | 2.42 ± 0.01 | ring opening |
| CC/C=C\C=O | 2.77 ± 0.09 |  |
| C/C=C/C(C)=O | 2.77 ± 0.09 |  |
| C=C/C=C\CO | 2.99 ± 0.02 |  |
| CC=C=CCO | 3.21 ± 0.01 |  |

C=C(C)OC(F)(F)F

| product | barrier (eV) | kind |
|---|---|---|
| C=C(C)F.O=C(F)F | 3.02 ± 0.02 |  |
| C#CC.OC(F)(F)F | 3.12 ± 0.02 |  |
| C=C=C.OC(F)(F)F | 3.14 ± 0.02 |  |
| FC(F)(F)OC1CC1 | 3.61 ± 0.09 |  |
| CC(=O)CC(F)(F)F | 3.85 ± 0.03 | [1,3] shift of a group |